Computed reactions and barriers (gas phase, no zero-point energy; reactants and products apart; machine-learned potential, ±1.8 kJ/mol)

N#CC1=[CH:1]C1.[NH3:2] → N#C[C-]1C[CH:1]1[NH3+:2] (addition): formed C1–N2; ΔE 64 kJ/mol; activation energy 92 kJ/mol

C1=C([C:1]#[N:2])C1.[NH3:3] → C1=C([C:1](=[NH:2])[NH2:3])C1 (addition): broken N3–H4; formed C1–N3, N2–H4; ΔE -53 kJ/mol; activation energy 226 kJ/mol

C1=[C:1]([C:2]#[N:3])C1.[NH3:4] → C1=[C:1]([NH2:4])C1.[C-:2]#[NH+:3] (exchange): broken C1–C2, N4–H5; formed C1–N4, N3–H5; ΔE 97 kJ/mol; activation energy 245 kJ/mol

N.N#C[C:1]1=C[CH2:2]1 → N.N#C[CH:1]1C=[CH:2]1 (hydrogen shift, carried by another molecule): broken C2–H3; formed C1–H3; ΔE -6 kJ/mol; activation energy 278 kJ/mol